Loss of hydrogen cyanide, calculated (gas phase, no zero-point energy; products apart; closed-shell steps only; machine-learned potential)

barrier, reaction energy in kcal/mol
C=NOC(=C)C(C)OC → C#N.COC(C)C(C)=O: 26.4 ± 0.7, -39.0 ± 0.6
C=C=C(N=C)C1=CC1 → C#N.CC#CC1=CC1: 44.8 ± 0.6, -0.9 ± 0.6
N=CC(=O)C=O → C#N.O=C=CO: 47.0 ± 0.4, +28.4 ± 0.4
C=NNC(=O)C(N)=C=CO → C#N.N=C(O)C(N)=C=CO: 52.5 ± 0.7, -2.4 ± 0.7
CC(O)(C=N)CCP → C#N.CC(O)CCP: 95.2 ± 2.1, +12.6 ± 0.6